Isomers, calculated energies in kJ/mol (electronic energies, gas phase; best shapes found; from a machine-learned potential, ±3 kJ/mol)

| isomer | energy |
|---|---|
| NC(=O)C(CO)Cc1cccs1 | 0 |
| N=C(O)C(CO)Cc1cccs1 | 63 |
| NC(=O)[C@@H]1C[C@]2(C=CCS2)[C@H]1O | 83 |
| N=C1O[C@@H]2C=CS[C@H]2C[C@@H]1CO | 136 |

---

| isomer | energy |
|---|---|
| CCC1CC(C)=NC(=O)N1 | 0 |
| CC(=N)CC1CCC(O)=N1 | 47 |
| CCC(CC(C)=N)N=C=O | 49 |
| C=C(N)CC(CC)N=C=O | 62 |

---

| isomer | energy |
|---|---|
| CCC(C#N)(CCl)CC(=O)Cl | 0 |
| CCCC(Cl)(C#N)CC(=O)Cl | 8 |
| CCCC(Cl)(C#N)/C=C(\O)Cl | 83 |
| C[C@@H]1C[C@](Cl)(CC(=O)Cl)[C]N1 | 132 |
| CCC[C@@]1(Cl)C(=N)[C@H]1C(=O)Cl | 155 |
| CCC[C@@]1(Cl)C(=N)[C@@H]1C(=O)Cl | 159 |

---

| isomer | energy |
|---|---|
| O=C1N[N+]([SiH2][O-])=C1F | 0 |
| N=NO[SiH2]C(F)=C=O | 60 |
| O=C1NN2O[SiH2]C12F | 69 |

---

| isomer | energy |
|---|---|
| CC(=O)C(C)(C=O)SBr | 0 |
| CSC(Br)(C=O)C(C)=O | 20 |
| C=C(O)C(Br)(C=O)SC | 68 |
| C=C1O[C@@H](O)[C@@]1(Br)SC | 94 |

---

| isomer | energy |
|---|---|
| C[C@@H]1C[C@H]([SiH3])CO1 | 0 |
| [SiH3]C1CCCOC1 | 0 |
| C[C@@H]1C[C@@H]([SiH3])CO1 | 1 |
| C=CCC([SiH3])CO | 56 |